Isomers by computed energy, kcal/mol (gas phase, electronic energies; best shapes found; machine-learned potential)

CCO[C@@]1(C)CNNC[C@@H]1Cl  0.0
C=NNC[C@H](Cl)[C@@H](C)OCC  11.0 ± 0.8
CCOC1(C)CN[NH2+]C[C-]1Cl  67.5 ± 0.8

---

C=C/C=C(\C#CC)C(=O)C1CO1  0.0
CC1=C=C(C(=O)C2CO2)C=CC1  10.5 ± 0.5
C=C1CC(C(=O)C2CO2)=C=C1C  29.1 ± 2.1
CC1=C=C(C(=O)[C@@H]2CO2)[C@@H]2C[C@H]12  41.4 ± 2.1

---

C=C[C@@H]1CC(=O)N[C@H]1C(=O)F  0.0
C=C/C=C(/NC(C)=O)C(=O)F  9.9 ± 0.8
CC(=O)NC1=C(F)OCC=C1  26.0 ± 0.8
CC(=O)NC(=C=O)/C=C\CF  39.5 ± 0.8
CC(=O)NC1=C(F)O[C@@H]2C[C@H]12  41.0 ± 0.8
C=C[C@@H]1/C(=N\C(C)=O)[C@]1(O)F  67.7 ± 0.8

---

C=CC1CSC(=O)C1  0.0
C=C/C=C\C(=O)SC  14.5 ± 0.6
CSC1=CC=CCO1  22.9 ± 0.6
C=C1CC1C(=O)SC  33.9 ± 0.6
CSC1=C[C@@H]2C[C@@H]2O1  36.3 ± 0.6

---

C[C@@H]1COC[C@H](C)S1  0.0
CC(C)SC(C)C=O  0.8 ± 0.6
C=C(C)SC(C)CO  11.2 ± 0.6

---

C=CCC(C)(C[SiH3])C(=O)F  0.0
C=CCO/C(F)=C(\C)C[SiH3]  32.0 ± 0.7
C=CC/[O+]=C(\F)C(C)C[SiH2-]  86.0 ± 2.1

---

N#C/N=C(\F)CO  0.0
N#CNC(F)C=O  0.7 ± 0.5
N#CN/C(F)=C/O  9.4 ± 0.5
N#CNC1(F)CO1  16.9 ± 0.5

---

CC(CBr)C(N)=O  0.0
CC(O)(C=N)CBr  23.6 ± 0.5
C/C(=C/Br)C(N)O  29.7 ± 0.5
C=C(CBr)C(N)O  29.8 ± 0.5
C=C(C)OC(N)Br  30.9 ± 0.5
C[C@@]1(CBr)O[C@H]1N  36.4 ± 0.5

---

CSC1C=CCC1=O  0.0
C/C=C\C1(C=O)CS1  17.5 ± 0.6
C=C/C=C(\C=O)SC  18.9 ± 0.6
C/C=C\C(=C=O)SC  19.1 ± 0.6
CS[C@@]12C=CC[C@@H]1O2  26.5 ± 0.6
CSC1=CO[C@@H]2C[C@H]12  28.4 ± 0.6
CSC1(C=O)C=CC1  30.0 ± 0.6
CS/C(=C/O)C1C=C1  62.7 ± 0.6

---

C/N=C(\OC=O)C(C)C  0.0
C/N=C(/OC=O)C(C)C  3.5 ± 0.6
CNCC(C)C(=O)C=O  12.9 ± 0.6
CC(C)/C(C=O)=[N+](\C)[O-]  47.1 ± 0.6
CC(C)[C@@]12O[C@@H]1ON2C  76.7 ± 0.6